Calculated barriers (gas phase, electronic energies; relative to separate molecules; closed-shell steps only; from a machine-learned potential)

Reactions of CNC1=C(CO)CC1
  C=C(CO)C(=C)NC   barrier 1.54 ± 0.02 eV
  C/N=C1\CCC1CO   barrier 2.49 ± 0.03 eV
  C=C1CC/C1=N/C.O   barrier 2.82 ± 0.03 eV
  C=C1CC=C1NC.O   barrier 2.91 ± 0.02 eV
  CN[C@@H]1CC[C@]12CO2   barrier 3.43 ± 0.02 eV
  CCC(=C=NC)CO   barrier 3.94 ± 0.02 eV

Reactions of CC1=COCC=CC1(C)N
  C=C[C@@H]1[C@](C)(C=O)[C@]1(C)N   barrier 1.20 ± 0.03 eV
  C=C1C=CCOC=C1C.N   barrier 3.14 ± 0.03 eV
  C[C@@H]1[C@H]2N[C@]1(C)C=CCO2   barrier 3.22 ± 0.03 eV
  C=CCO/C=C(/C)C(C)=N   barrier 3.52 ± 0.09 eV

Reactions of C=C1CC(C)(C(=C)C)S1
  CC1=C(C)CC(=S)CC1   barrier 1.54 ± 0.03 eV
  C=C1CCC(C)=C(C)S1   barrier 2.04 ± 0.03 eV
  C=C(C)C(=C)CC(C)=S   barrier 2.26 ± 0.09 eV
  C#CCC(C)(S)C(=C)C   barrier 3.74 ± 0.03 eV

Reactions of BO.c1c[nH]c(C2CC2)c1
  OBC1(C2CC2)C=CCN1   barrier 1.63 ± 0.03 eV
  BOC1(C2CC2)CC=CN1   barrier 1.80 ± 0.03 eV
  BO[C@@H]1C=CN[C@H]1C1CC1   barrier 2.28 ± 0.03 eV

Reactions of CC#Cc1ccc[nH]1.O=[O+][O-]
  CC#CC1=C[C@@H]2OOO[C@@H]2N1   barrier 0.11 ± 0.04 eV
  CC1=C(c2ccc[nH]2)OOO1   barrier 0.24 ± 0.04 eV
  CC#C[C@@]12NC=C[C@@H]1OOO2   barrier 0.28 ± 0.04 eV
  CC#CC1(OOO)C=CC=N1   barrier 0.45 ± 0.10 eV
  CC#CC1=[NH+]C=CC1OO[O-]   barrier 0.54 ± 0.09 eV

Reactions of C[Si](C)(C)CC(=O)SCS
  C=S.C[Si](C)(C)CC(O)=S   barrier 1.39 ± 0.03 eV
  C[Si](C)(C)CC1(O)SCS1   barrier 1.94 ± 0.03 eV
  C=S.C[Si](C)(C)CC(=O)S   barrier 2.26 ± 0.03 eV
  C[Si](C)(C)CC(=S)OCS   barrier 2.49 ± 0.03 eV
  C[Si](C)(C)C=C=O.SCS   barrier 2.70 ± 0.03 eV
  C[Si](C)(C)/C=C(\O)SCS   barrier 2.90 ± 0.03 eV

Reactions of C/C(F)=C(\C(=O)F)P(C)C
  C=C(F)/C(=C(\O)F)P(C)C   barrier 1.70 ± 0.03 eV
  CP(C)C(=C=O)C(C)(F)F   barrier 2.00 ± 0.03 eV
  C=C(F)C(=C=O)P(C)C.F   barrier 2.19 ± 0.03 eV
  CC(F)=C=C(F)OP(C)C   barrier 2.70 ± 0.03 eV
  C=C=C(C(=O)F)P(C)C.F   barrier 3.29 ± 0.03 eV

Reactions of Cc1c(C(C)F)c[nH]c1Br
  CC1=C(C(C)F)CN=C1Br   barrier 2.04 ± 0.03 eV
  CC1=C([C@@H](C)F)C=N[C@@H]1Br   barrier 2.21 ± 0.03 eV
  CC1=C([C@@H](C)F)C=N[C@H]1Br   barrier 2.21 ± 0.03 eV

Reactions of N#Cc1ccc(CC(=O)SCCCO)cc1
  C=O.CCSC(=O)Cc1ccc(C#N)cc1   barrier 4.14 ± 0.05 eV

Reactions of CSC(=O)CCc1ccccc1
  CS/C(O)=C/Cc1ccccc1   barrier 3.24 ± 0.04 eV
  CS[C@@]1(O)CC=C2C=CC=C[C@@H]21   barrier 3.32 ± 0.09 eV
  CSC(=O)CCC1=C=CC=CC1   barrier 4.63 ± 0.04 eV
  C=S.O=CCCc1ccccc1   barrier 5.31 ± 0.04 eV

Reactions of CSC(=O)Cc1ccc(N)cc1
  CSC(C=O)c1ccc(N)cc1   barrier 2.94 ± 0.04 eV
  CSC(=O)CC1=CCC(=N)C=C1   barrier 3.53 ± 0.04 eV

Reactions of C=C/N=N/N.COC(Cl)C#N
  C=C/N=[N+](/N)C(C#N)OC.[Cl-]   barrier 1.81 ± 0.04 eV